Calculated barriers for different R in [R]NC(=O)NOC ([1,3] hydrogen shift) (gas phase, no zero-point energy; closed-shell steps only; lowest routes found; ±0.03 eV)

R = tert-butyl: CONC(=O)NC(C)(C)C → CO/N=C(\[O-])[NH2+]C(C)(C)C

barrier, reaction energy (eV)
R = tert-butyl, 1.89, +1.05
R = dimethylamino, 1.98, +1.24
R = oxiranyl, 2.09, +1.28
R = H, 2.23, +1.50
R = cyanomethyl, 2.24, +1.47